Calculated reactions (gas phase, no zero-point energy; closed-shell steps only; from a machine-learned potential)

Reactions of CP(C)(=O)CC(=O)OC[N+](=O)[O-]
→ CP(C)(=O)CC(=O)O/C=[N+](\[O-])O: Ea = 66.9 ± 0.8 kcal/mol  ([1,3] hydrogen shift)
→ CP1(C)(CC(=O)OCN=O)OO1: Ea = 91.4 ± 0.8 kcal/mol
→ COP(C)(=O)CC(=O)OCN=O: Ea = 105.5 ± 1.0 kcal/mol


Reactions of C=CCC(=O)OCc1cccs1
→ C=CCC(=O)OC1C=CSC1=C: Ea = 51.4 ± 0.8 kcal/mol  ([3,3] sigmatropic shift)
→ C=CC=C=O.OCc1cccs1: Ea = 74.0 ± 0.8 kcal/mol
→ C1=CC(OCc2cccs2)OC1: Ea = 95.1 ± 2.2 kcal/mol
→ C=CCC(=O)O/C=C\C=C/C=S: Ea = 98.1 ± 0.8 kcal/mol
→ C=CCOCc1cccs1.[C-]#[O+]: Ea = 103.2 ± 0.9 kcal/mol  (loss of carbon monoxide)


Reactions of CC(=O)NCOC(=O)COC(C)=O
→ C=NC(C)=O.CC(=O)OCC(=O)O: Ea = 53.7 ± 0.9 kcal/mol
→ CC(=O)NCO.CC(=O)OC=C=O: Ea = 82.4 ± 0.9 kcal/mol
→ C.CC(=O)OCC(=O)OCN=C=O: Ea = 91.7 ± 0.9 kcal/mol  (loss of methane)
→ CC(=O)NCOCOC(C)=O.[C-]#[O+]: Ea = 116.6 ± 0.9 kcal/mol  (loss of carbon monoxide)


Reactions of O=C(CCl)OCCF
→ C=CF.O=C(O)CCl: Ea = 56.5 ± 0.6 kcal/mol
→ C=COC(=O)CCl.F: Ea = 68.1 ± 0.6 kcal/mol  (loss of hydrogen fluoride)
→ O/C(=C/Cl)OCCF: Ea = 71.2 ± 0.6 kcal/mol  ([1,3] hydrogen shift)
→ O=C=CCl.OCCF: Ea = 75.6 ± 0.6 kcal/mol
→ O=C(Cl)COCCF: Ea = 82.5 ± 0.6 kcal/mol
→ O=CCF.O[C]CCl: Ea = 103.7 ± 0.6 kcal/mol


Reactions of CC(=O)OCC(=O)OCCCO
→ C=CCO.CC(=O)OCC(=O)O: Ea = 56.5 ± 0.5 kcal/mol
→ C=C(O)OCC(=O)OCCCO: Ea = 75.9 ± 0.5 kcal/mol  ([1,3] hydrogen shift)
→ C=C=O.O=C(CO)OCCCO: Ea = 75.9 ± 0.5 kcal/mol  (loss of ketene)
→ C=O.CCOC(=O)COC(C)=O: Ea = 94.6 ± 0.5 kcal/mol  (loss of formaldehyde)


Reactions of C#CCC(=O)OCBr
→ O=C1C/C(=C/Br)CO1: Ea = 66.1 ± 0.6 kcal/mol
→ C#C/C=C(/O)OCBr: Ea = 69.2 ± 0.6 kcal/mol  ([1,3] hydrogen shift)
→ C#CC=C=O.OCBr: Ea = 72.5 ± 0.6 kcal/mol
→ BrCOc1ccco1: Ea = 76.0 ± 0.6 kcal/mol
→ BrCOC1C=C=CO1: Ea = 89.1 ± 0.6 kcal/mol
→ C#CC[C]O.O=CBr: Ea = 96.5 ± 0.6 kcal/mol